Computed reactions, easiest found (electronic energies, gas phase; products apart; from a machine-learned potential, ±0.02 eV)

Start: C=CNC(N)=S
1. C=C/N=C(\N)S; barrier 1.60 eV   ΔE 0.61 eV
2. C=CNC(=N)S; barrier 1.68 eV   ΔE 0.56 eV
3. C/C=[NH+]\C(=N)[S-]; barrier 1.72 eV   ΔE 1.07 eV
4. C=C/N=C(/[NH3+])[S-]; barrier 1.97 eV   ΔE 1.18 eV
5. C=C[NH2+]C(=N)[S-]; barrier 2.23 eV   ΔE 1.43 eV
6. CC=N.N=C=S; barrier 2.77 eV   ΔE 0.80 eV
7. C/C=N/C(N)=S; barrier 2.93 eV   ΔE -0.03 eV
8. C#C.N=C(N)S; barrier 3.23 eV   ΔE 2.13 eV
9. NC1=NCCS1; barrier 3.29 eV   ΔE -0.31 eV
10. C/C=N\C(N)=S; barrier 3.34 eV   ΔE 0.08 eV

Start: C=CNC(=S)NC(F)(F)F
1. C=CN/C(S)=N\C(F)(F)F; barrier 1.46 eV   ΔE 0.40 eV
2. C/C=[NH+]\C([S-])=N\C(F)(F)F; barrier 1.65 eV   ΔE 0.88 eV
3. C=C/N=C(/S)NC(F)(F)F; barrier 1.73 eV   ΔE 0.72 eV
4. C=C[NH2+]/C([S-])=N/C(F)(F)F; barrier 2.14 eV   ΔE 1.26 eV
5. C=CNC(=S)N=C(F)F.F; barrier 2.72 eV   ΔE 1.07 eV
6. FC(F)(F)N[C@]12N[C@H]1CS2; barrier 3.01 eV   ΔE 1.47 eV
7. C/C=N/C(=S)NC(F)(F)F; barrier 3.03 eV   ΔE 0.09 eV

Start: COCNC(=S)NO
1. COCN/C(S)=N\O; barrier 1.56 eV   ΔE 0.40 eV
2. COC/N=C(/S)NO; barrier 1.82 eV   ΔE 0.67 eV
3. COC/N=C(\[S-])[NH2+]O; barrier 1.99 eV   ΔE 0.87 eV
4. C=NC(=S)NO.CO; barrier 2.53 eV   ΔE 0.86 eV
5. COCONC(N)=S; barrier 3.11 eV   ΔE -0.10 eV
6. CN(O)C(=S)NCO; barrier 3.32 eV   ΔE -0.46 eV

Start: N#CNC(=S)NC1CO1
1. N#C/N=C(/S)NC1CO1; barrier 1.52 eV   ΔE 0.38 eV
2. N#CN/C(S)=N\C1CO1; barrier 1.68 eV   ΔE 0.48 eV
3. N#C/N=C(\[S-])[NH2+]C1CO1; barrier 2.00 eV   ΔE 1.01 eV
4. N#CNC(=S)/N=C/CO; barrier 2.04 eV   ΔE -0.33 eV
5. N#CNC(=S)/N=C\CO; barrier 2.17 eV   ΔE -0.21 eV
6. N=C=N.S=C=NC1CO1; barrier 2.24 eV   ΔE 0.89 eV
7. c1nsc(NC2CO2)n1; barrier 3.54 eV   ΔE -0.41 eV